Calculated reactions, lowest barriers found (electronic energies, gas phase; products apart; closed-shell steps only; ±0.6 kcal/mol)

product, barrier, reaction energy (kcal/mol)

**O=C1N[C@H]2O[C@@H](F)[C@@H]12**
N=COC(F)C=C=O	42	2
O=C1C=CN1.O=CF	43	16  (retro-[2+2] cycloaddition)
O=CNC(=O)/C=C\F	56	-21
O=C1N=C[C@H]1[C@@H](O)F	60	2
OC1=N[C@H]2O[C@@H](F)[C@@H]12	66	17  ([1,3] hydrogen shift)

---

**CC(F)C(=C=C=O)OCF**
CC(F)C#CC=O.O=CF	53	11
CC(F)C(=O)C(=C=O)CF	54	-27  ([1,3] shift of a group)
C=CC(=C=C=O)OCF.F	66	12  (loss of hydrogen fluoride)
CC(F)C=C=C=O.O=CF	74	8
C=CF.O=CC#COCF	82	49
CC(F)C(=O)C#COCF	85	18  ([1,5] shift of a group)
CC(F)=C=C=C=O.OCF	87	39

---

**SCC1=NCCN1**
[S-]CC1=[NH+]CCN1	17	16  ([1,4] hydrogen shift)
SC=C1NCCN1	68	8  ([1,3] hydrogen shift)
S/C=C1/[N-]CC[NH2+]1	73	45  ([1,3] hydrogen shift)
SCC1=[NH+][CH-]CN1	74	47  (hydrogen shift)
SCC1=N[CH-]C[NH2+]1	74	56  (hydrogen shift)
C/C=N\C(=N)CS	83	12

---

**CC(C)SC1=COCCC1**
C=CC.S=C1CCCOC1	53	28  (loss of propene)
C=C.C=C(C=O)SC(C)C	55	33  (retro-[4+2] cycloaddition)
C=CCC(C=O)SC(C)C	71	9
C=CC/C(=C\O)SC(C)C	80	14
CC(C)[SH+]C1=COCC[CH-]1	85	80  ([1,3] hydrogen shift)

---

**CC1(CO)CSC(=O)C1**
CC1(CS)COC(=O)C1	42	-1
C[C@]12CO[C@](O)(C1)SC2	56	10
CC(C=C=O)(CO)CS	69	31
CC(C=S)(CO)CC=O	79	32
CC1(C)COC(=O)SC1	91	0
C=O.CC1CSC(=O)C1	95	20  (loss of formaldehyde)
C[C@]12CS[C@](O)(C1)[C@H]2O	98	23
CC1(O)CCSC(=O)C1	99	-1

---

**CC1ONC(=O)O[SiH2]1**
CC[SiH]1ONC(=O)O1	48	-40
CC1ON=C(O)O[SiH2]1	50	12  ([1,3] hydrogen shift)
C[C-]1O[NH2+]C(=O)O[SiH2]1	70	70  (hydrogen shift)